Hydrogen shift, carried by another molecule, calculated barrier and reaction energy (electronic energies, gas phase; reactants and products apart; closed-shell steps only; ±3 kJ/mol)

barrier, reaction energy in kJ/mol
C#CC(O)BC.OSC1CO1 → C#CC(O)BC.O=[SH]C1CO1: 212, 68
CO/C=C\[SiH3].O=C1CCNN1 → CO/C=C\[SiH3].OC1=NNCC1: 183, 30
C/C=C1/CCO1.O=c1[nH]c(F)co1 → C/C=C1/CCO1.Oc1nc(F)co1: 117, 21
C=C1NOCO1.ClC#CC1NN1 → CC1=NOCO1.ClC#CC1NN1: 159, -85